Calculated reactions (gas phase, no zero-point energy; relative to separate molecules; closed-shell steps only; machine-learned potential)

Reactant: NBS/C(O)=C\NN
Product: NBS.NNC=C=O
Barrier: 2.02 ± 0.02 eV

Reactant: NBS/C(O)=C\NN
Product: N.N=CC(=O)SBN
Barrier: 2.57 ± 0.03 eV

Reactant: NBS/C(O)=C\NN
Product: NBS/C(O)=[C-]\N[NH3+]
Barrier: 2.75 ± 0.02 eV

Reactant: COCC1C=C[NH+]=C1C(F)(F)F
Product: C=[O+]C[C@@H]1C=CN[C@H]1C(F)(F)F
Barrier: 1.26 ± 0.04 eV

Reactant: COCC1C=C[NH+]=C1C(F)(F)F
Product: FC(F)(F)[C@@]12COC[C@@H]1CC=[NH+]2
Barrier: 2.17 ± 0.04 eV

Reactant: CC1=CNC=CC1C=N
Product: C#N.CC1=CC=CNC1
Barrier: 2.27 ± 0.03 eV

Reactant: CC1=CNC=CC1C=N
Product: C#N.CC1=CNCC=C1
Barrier: 2.36 ± 0.03 eV

Reactant: CC1=CNC=CC1C=N
Product: C[C@@]12CN=C[C@@H]1[C@@H]2C=N
Barrier: 3.11 ± 0.03 eV

Reactant: CC1=CNC=CC1C=N
Product: C[C@@]12C=NC[C@@H]1[C@@H]2C=N
Barrier: 3.11 ± 0.03 eV

Reactant: CC(Cl)C/C=[NH+]\[c-]1nnnn1
Product: CC(Cl)C/C=N\c1nnn[nH]1
Barrier: 1.54 ± 0.03 eV

Reactant: CC(Cl)C/C=[NH+]\[c-]1nnnn1
Product: C=CC/C=[NH+]\[c-]1nnnn1.Cl
Barrier: 2.35 ± 0.03 eV

Reactant: CC(Cl)C/C=[NH+]\[c-]1nnnn1
Product: C/C=C/C=[NH+]\[c-]1nnnn1.Cl
Barrier: 2.55 ± 0.03 eV

Reactant: CC(Cl)C/C=[NH+]\[c-]1nnnn1
Product: C=CCl.C=C[NH2+][c-]1nnnn1
Barrier: 2.90 ± 0.03 eV

Reactant: CC(Cl)C/C=[NH+]\[c-]1nnnn1
Product: CC(Cl)(CC=N)c1nn[nH]n1
Barrier: 3.83 ± 0.04 eV

Reactant: C/C=C\C1NCCO1
Product: C/C=C\C=N\CCO
Barrier: 2.29 ± 0.02 eV

Reactant: C/C=C\C1NCCO1
Product: C/C=C\C=N/CCO
Barrier: 2.49 ± 0.02 eV

Reactant: C/C=C\C1NCCO1
Product: C1=NCCO1.C=CC
Barrier: 3.84 ± 0.03 eV

Reactant: CCOC(=O)CC(=O)O
Product: C=C(O)OCC.O=C=O
Barrier: 1.44 ± 0.02 eV

Reactant: CCOC(=O)CC(=O)O
Product: C=C.O=C(O)CC(=O)O
Barrier: 2.29 ± 0.02 eV

Reactant: CCOC(=O)CC(=O)O
Product: CCO/C(O)=C/C(=O)O
Barrier: 2.79 ± 0.02 eV

Reactant: CCOC(=O)CC(=O)O
Product: CCOC(=O)C=C(O)O
Barrier: 2.98 ± 0.02 eV

Reactant: CCOC(=O)CC(=O)O
Product: CCOC(C)=O.O=C=O
Barrier: 3.25 ± 0.02 eV

Reactant: C=C(N)N1CC1.C=C/N=C\C=O
Product: NC(CC/C=N/C=C/[O-])=[N+]1CC1
Barrier: 0.86 ± 0.04 eV

Reactant: C=COC=O.COC(=O)CF
Product: CO/C(=C/F)OC(C)OC=O
Barrier: 1.95 ± 0.03 eV

Reactant: C=COC=O.COC(=O)CF
Product: CO/C(=C\F)OC(C)OC=O
Barrier: 2.07 ± 0.03 eV

Reactant: C=COC=O.COC(=O)CF
Product: C=COC(O)O/C(=C/F)OC
Barrier: 2.07 ± 0.03 eV

Reactant: C=COC=O.COC(=O)CF
Product: CO/C(=C\F)OCCOC=O
Barrier: 2.27 ± 0.03 eV

Reactant: C=COC=O.COC(=O)CF
Product: COC(CC(=O)CF)OC=O
Barrier: 2.38 ± 0.03 eV

Reactant: C=COC=O.COC(=O)CF
Product: COCC(OC=O)C(=O)CF
Barrier: 2.77 ± 0.03 eV